Computed reactions and their energies (gas phase, electronic energies; reactants and products apart; closed-shell steps only)

Reactant: C=C=CPO.N[C@H]1[C@@H]2C=N[C@H]12
Product: C=C=CP(O)[C@@H]1N[C@@H]2[C@@H](N)[C@@H]21
Reaction energy: -31.2 ± 0.8 kcal/mol

Reactant: CC/C(=C/O)CS
Product: C=C(C=O)CC.S
Reaction energy: 9.9 ± 0.5 kcal/mol

Reactant: CC/C(=C/O)CS
Product: CCC(C=O)CS
Reaction energy: -5.3 ± 0.5 kcal/mol

Reactant: CC/C(=C/O)CS
Product: C=C(CC)C(O)S
Reaction energy: 2.7 ± 0.5 kcal/mol

Reactant: C=CC(O)(C#CONC)CC
Product: C=CC(O)(C=C=O)CC.C=N
Reaction energy: -51.4 ± 0.8 kcal/mol

Reactant: C=CC(O)(C#CONC)CC
Product: C=C.C=CC(O)=C=CONC
Reaction energy: 10.9 ± 0.8 kcal/mol

Reactant: C=CC(O)(C#CONC)CC
Product: C#C.CCC(O)=C=CONC
Reaction energy: 25.5 ± 0.8 kcal/mol

Reactant: C=CC(O)(C#CONC)CC
Product: C#CONC.C=CC(=O)CC
Reaction energy: 9.5 ± 0.8 kcal/mol

Reactant: CN1CCC1=C=O
Product: C=[N+]1CC/C1=C\[O-]
Reaction energy: 1.6 ± 0.5 kcal/mol

Reactant: CN1CCC1=C=O
Product: C[N+]1=CC/C1=C\[O-]
Reaction energy: 9.8 ± 0.5 kcal/mol

Reactant: CN1CCC1=C=O
Product: C=NCCC#CO
Reaction energy: 9.3 ± 0.5 kcal/mol

Reactant: CN1O[C@H](O)[C@H]2C[C@H]21
Product: CN(O)[C@@H]1C[C@@H]1C=O
Reaction energy: 5.3 ± 0.6 kcal/mol

Reactant: CN1O[C@H](O)[C@H]2C[C@H]21
Product: CN1OC=C2CC21.O
Reaction energy: 55.8 ± 0.6 kcal/mol

Reactant: CN1O[C@H](O)[C@H]2C[C@H]21
Product: CN(OC=O)C1CC1
Reaction energy: -2.3 ± 0.6 kcal/mol

Reactant: CC1=C=C(N)NP(C)O1
Product: CC#C/C(N)=[NH+]\P(C)[O-]
Reaction energy: 6.1 ± 0.6 kcal/mol

Reactant: CC1=C=C(N)NP(C)O1
Product: CC(=O)C#CN.CP=N
Reaction energy: 39.8 ± 0.6 kcal/mol

Reactant: CC1=C=C(N)NP(C)O1
Product: CC1=CC(N)=NP(C)O1
Reaction energy: -42.7 ± 0.6 kcal/mol

Reactant: C=NC(C)CS.CC1SCNS1
Product: C[C@H](S/C=N/[C@H](C)CS)SCN
Reaction energy: -17.8 ± 0.8 kcal/mol

Reactant: C/C=C1\[C@H](CC)[C@@]1(C)O
Product: CC/C=C(/CC)C(C)=O
Reaction energy: -31.0 ± 0.4 kcal/mol

Reactant: C/C=C1\[C@H](CC)[C@@]1(C)O
Product: C/C=C1C(C)=C/1CC.O
Reaction energy: 23.3 ± 0.4 kcal/mol

Reactant: C/C=C1\[C@H](CC)[C@@]1(C)O
Product: C=C1/C(=C/C)C1CC.O
Reaction energy: 20.4 ± 0.4 kcal/mol